Calculated reactions, lowest barriers found (electronic energies, gas phase; relative to separate molecules; products apart, ions in contact; closed-shell steps only)

reactant: C#CC1=CC1C.ONCCF
product: CC1CC1=C=CONCCF
barrier: 55.6 ± 0.8 kcal/mol
reaction energy: -28.1 ± 0.8 kcal/mol

reactant: Cc1cccc(N[N+](=O)[O-])c1
product: Cc1cccc(/N=[N+](\[O-])O)c1
barrier: 36.0 ± 0.8 kcal/mol
reaction energy: 6.9 ± 0.8 kcal/mol

reactant: Cc1cccc(N[N+](=O)[O-])c1
product: CC1=CC(=N)C(ON=O)C=C1
barrier: 46.3 ± 0.8 kcal/mol
reaction energy: 13.0 ± 0.8 kcal/mol

reactant: Cc1cccc(N[N+](=O)[O-])c1
product: CC1=CC=CC(=N)C1ON=O
barrier: 47.1 ± 0.8 kcal/mol
reaction energy: 12.6 ± 0.8 kcal/mol

reactant: Cc1cccc(N[N+](=O)[O-])c1
product: Cc1cccc(O[N+](=N)[O-])c1
barrier: 63.5 ± 0.8 kcal/mol
reaction energy: 13.7 ± 0.8 kcal/mol

reactant: C[SiH]1CNCC(C)(C)C1=O
product: C=NC[SiH](C)C(O)=C(C)C
barrier: 42.7 ± 0.7 kcal/mol
reaction energy: 15.5 ± 0.7 kcal/mol

reactant: C[SiH]1CNCC(C)(C)C1=O
product: C[Si@H]1CN2CC(C)(C)[C@@]21O
barrier: 68.0 ± 0.7 kcal/mol
reaction energy: 29.8 ± 0.7 kcal/mol

reactant: C[SiH]1CNCC(C)(C)C1=O
product: CC1(C)CN[Si](C)(C)C1=O
barrier: 75.2 ± 0.7 kcal/mol
reaction energy: -30.3 ± 0.7 kcal/mol

reactant: C[SiH]1CNCC(C)(C)C1=O
product: CC1(C)CNC[Si@]2(C)O[C@H]12
barrier: 77.2 ± 2.1 kcal/mol
reaction energy: -5.1 ± 0.7 kcal/mol

reactant: C[SiH]1CNCC(C)(C)C1=O
product: C=NC[SiH](C)C(=O)C(C)C
barrier: 99.2 ± 0.8 kcal/mol
reaction energy: 14.2 ± 0.7 kcal/mol

reactant: CC(C)(C)/C(=C/C(=O)[O-])C(=O)CC#N
product: CC(C)(C)CC#N.O=C=C=CC(=O)[O-]
barrier: 120.6 ± 1.0 kcal/mol
reaction energy: 28.8 ± 1.0 kcal/mol

reactant: CSCc1cccc(C2CO2)c1
product: CSCc1cccc(CC=O)c1
barrier: 53.5 ± 2.2 kcal/mol
reaction energy: -21.1 ± 0.8 kcal/mol

reactant: CSCc1cccc(C2CO2)c1
product: C=C1C=CC=C(C2CO2)C1.C=S
barrier: 61.3 ± 0.8 kcal/mol
reaction energy: 57.7 ± 0.8 kcal/mol

reactant: CSCc1cccc(C2CO2)c1
product: CSCc1cccc(C(C)=O)c1
barrier: 64.5 ± 2.2 kcal/mol
reaction energy: -29.8 ± 0.8 kcal/mol

reactant: C=C1C=CC1S.CCC(O)S
product: CC[C@H](O)S[C@H]1C=C(C)[C@@H]1S
barrier: 42.6 ± 0.8 kcal/mol
reaction energy: -26.1 ± 0.8 kcal/mol

reactant: C=C1C=CC1S.CCC(O)S
product: C=C1C[C@H](S[C@@H](O)CC)[C@H]1S
barrier: 51.3 ± 0.8 kcal/mol
reaction energy: -26.2 ± 0.8 kcal/mol

reactant: CC1(C)OCCC=C1NS
product: CC(C)=C(CCC=O)NS
barrier: 79.1 ± 0.8 kcal/mol
reaction energy: 4.7 ± 0.7 kcal/mol

reactant: CC1(C)OCCC=C1NS
product: C.CC1=C(NS)C=CCO1
barrier: 82.4 ± 0.7 kcal/mol
reaction energy: 19.8 ± 0.7 kcal/mol

reactant: CC1(C)OCCC=C1NS
product: CC(C)/C(=C\CC=O)NS
barrier: 90.8 ± 2.1 kcal/mol
reaction energy: 4.8 ± 0.7 kcal/mol

reactant: C=CCc1cccc(S)c1
product: C=CCC1=CC(=S)CC=C1
barrier: 64.6 ± 0.7 kcal/mol
reaction energy: 22.3 ± 0.7 kcal/mol

reactant: C=CCc1cccc(S)c1
product: C=CCC1=CC=CC(=S)C1
barrier: 64.6 ± 0.7 kcal/mol
reaction energy: 22.6 ± 0.7 kcal/mol

reactant: C=CCc1cccc(S)c1
product: C/C=C/c1cccc(S)c1
barrier: 77.5 ± 0.7 kcal/mol
reaction energy: -4.4 ± 0.7 kcal/mol

reactant: C=CCc1cccc(S)c1
product: SC1=C[C@H]2C=C3C[C@H](C2)[C@H]13
barrier: 82.5 ± 0.7 kcal/mol
reaction energy: 61.6 ± 0.7 kcal/mol

reactant: C=CCc1cccc(S)c1
product: S[C@]12C=C[C@@H]3C(=C1)C[C@@H]3C2
barrier: 82.6 ± 0.7 kcal/mol
reaction energy: 62.9 ± 0.7 kcal/mol

reactant: C=CCc1cccc(S)c1
product: C=C/C=C1\C=C(S)C=CC1
barrier: 88.2 ± 0.7 kcal/mol
reaction energy: 25.3 ± 0.7 kcal/mol

reactant: C=CCc1cccc(S)c1
product: SC12C=CCC(=C1)CC=C2
barrier: 101.4 ± 2.1 kcal/mol
reaction energy: 64.5 ± 0.7 kcal/mol

reactant: CC(C)C(F)(CS)CCO
product: CC(C)/C(=C/CO)CS.F
barrier: 55.8 ± 0.7 kcal/mol
reaction energy: 16.4 ± 0.7 kcal/mol

reactant: CC(C)C(F)(CS)CCO
product: CC(C)=C(CS)CCO.F
barrier: 56.0 ± 0.7 kcal/mol
reaction energy: 14.1 ± 0.7 kcal/mol

reactant: CC(C)C(F)(CS)CCO
product: C=CC(F)(CS)C(C)C.O
barrier: 70.5 ± 0.7 kcal/mol
reaction energy: 13.8 ± 0.7 kcal/mol

reactant: CC(C)C(F)(CS)CCO
product: C=O.CC(C)C(C)(F)CS
barrier: 94.8 ± 0.7 kcal/mol
reaction energy: 17.9 ± 0.7 kcal/mol

reactant: C/C=C(Cl)\C=C\CCO
product: C=C/C(Cl)=C\CCCO
barrier: 42.9 ± 0.6 kcal/mol
reaction energy: 3.5 ± 0.6 kcal/mol

reactant: C/C=C(Cl)\C=C\CCO
product: C[C@H]1C(Cl)=C[C@H]1CCO
barrier: 46.6 ± 0.6 kcal/mol
reaction energy: 10.3 ± 0.6 kcal/mol

reactant: C/C=C(Cl)\C=C\CCO
product: C=CC/C(Cl)=C\C.C=O
barrier: 49.4 ± 0.6 kcal/mol
reaction energy: 24.7 ± 0.6 kcal/mol

reactant: C/C=C(Cl)\C=C\CCO
product: OCC/C=C/C1(Cl)CC1
barrier: 75.3 ± 0.6 kcal/mol
reaction energy: 13.1 ± 0.6 kcal/mol

reactant: C/C=C(Cl)\C=C\CCO
product: CC/C(Cl)=C\[C@H]1C[C@H]1O
barrier: 76.4 ± 0.7 kcal/mol
reaction energy: 9.9 ± 0.6 kcal/mol

reactant: CC[C@](C)(CCO)[C@@H](C)O
product: C=CC(C)(CC)CCO.O
barrier: 72.3 ± 0.4 kcal/mol
reaction energy: 13.7 ± 0.4 kcal/mol

reactant: CC[C@](C)(CCO)[C@@H](C)O
product: CC(O)C1(C)CCCC1.O
barrier: 100.4 ± 0.4 kcal/mol
reaction energy: -6.0 ± 0.4 kcal/mol

reactant: CC[C@](C)(CCO)[C@@H](C)O
product: C=CO.CCC(C)CCO
barrier: 111.0 ± 0.4 kcal/mol
reaction energy: 22.4 ± 0.4 kcal/mol

reactant: CNC1NCCC=C1C
product: CC1=CCCN=C1.CN
barrier: 54.8 ± 0.6 kcal/mol
reaction energy: 13.4 ± 0.6 kcal/mol

reactant: CNC1NCCC=C1C
product: CC1=CNCC=C1.CN
barrier: 57.5 ± 0.6 kcal/mol
reaction energy: 16.1 ± 0.6 kcal/mol

reactant: CNC1NCCC=C1C
product: C/N=C/C(C)=C\CCN
barrier: 57.6 ± 0.6 kcal/mol
reaction energy: 7.0 ± 0.6 kcal/mol

reactant: CNC1NCCC=C1C
product: C=NC(NC)/C(C)=C\C
barrier: 80.7 ± 2.1 kcal/mol
reaction energy: 19.1 ± 0.6 kcal/mol